Lowest calculated barriers found (electronic energies, gas phase; products apart; closed-shell steps only; machine-learned potential, ±0.6 kcal/mol)

{
  "reactant": "CCCN/C=C(\\F)OC",
  "reactions_kcal_mol": [
    {
      "product": "C=CC.COC(F)C=N",
      "barrier": 61.5,
      "reaction_energy": 12.3,
      "type": "loss of propene"
    },
    {
      "product": "C=N/C=C(\\F)OC.CC",
      "barrier": 104.8,
      "reaction_energy": 18.2,
      "type": "loss of ethane"
    }
  ]
}